Calculated reactions, lowest barriers found (gas phase, no zero-point energy; products apart)

Start: CC(Br)=C=COB1CC1N
→ C=C(N)BOC=C=C(C)Br: Ea = 27.5 ± 0.7 kcal/mol; energy change -26.8 ± 0.7 kcal/mol
→ CC(Br)=C=COB1C=C1.N: Ea = 49.8 ± 0.8 kcal/mol; energy change 5.5 ± 0.7 kcal/mol  (loss of ammonia)
→ CC(Br)=C=COBCC=N: Ea = 52.9 ± 2.2 kcal/mol; energy change -23.0 ± 0.7 kcal/mol
→ Br.C=C=C=COB1CC1N: Ea = 54.0 ± 2.1 kcal/mol; energy change 27.5 ± 0.7 kcal/mol  (loss of hydrogen bromide)